Lowest calculated barriers found (gas phase, electronic energies; relative to the pair in contact; products in contact; ±2 kJ/mol)

product, reaction energy, barrier (kJ/mol)

C=C/C=C/CC=C.[NH4+]
C=CC/C=C/[CH+]C.N	59	64
C=CCC([NH3+])CC=C	-60	126
C=C/C=C/CC(C)[NH3+]	-89	141
C=C/C=C/CCC[NH3+]	-79	189


C=C/C=C/CF.[NH4+]
C=C[CH+]C=C.F.N	62	76
C=CCC([NH3+])CF	-34	203